Loss of hydrogen chloride: 12 computed examples (gas phase, no zero-point energy; products apart; closed-shell steps only; machine-learned potential)

(barrier, reaction energy; kcal/mol)
C=CSN(C=O)C(C)(N)Cl → C=CSN(C=O)C(C)=N.Cl: 15.0 ± 0.7, 12.5 ± 0.7
CNC(Cl)(C#CS)C=N → CNC(=C=N)C#CS.Cl: 34.7 ± 0.6, 26.4 ± 0.6
NC[C@]1(O)CO[C@H](Cl)N1 → Cl.NCC1(O)COC=N1: 15.3 ± 0.6, 6.0 ± 0.6
COC1(Cl)CC12CCC2 → COC1=CC12CCC2.Cl: 56.5 ± 0.6, 41.6 ± 0.6
COC(=C=CCl)CN → C#C/C(=C/N)OC.Cl: 41.2 ± 0.6, 11.5 ± 0.6
CC=C=C(Cl)CBr → C=CC#CCBr.Cl: 54.8 ± 0.5, 17.2 ± 0.5
C[C@H](O)C[C@@](C)(O)Cl → C=C(O)CC(C)O.Cl: 40.8 ± 0.6, 21.6 ± 0.6
C[SiH](C)SC(C)(Cl)CCO → C/C(=C\CO)S[SiH](C)C.Cl: 35.4 ± 0.7, 16.8 ± 0.7
CC/C=C(/C)CCCl → C=C/C(C)=C\CC.Cl: 60.3 ± 0.6, 15.5 ± 0.6
C[C@H]1CCOC[C@@]1(N)Cl → CC1CCOCC1=N.Cl: 23.9 ± 0.6, 18.4 ± 0.6
COc1ccc(Cl)[nH]1 → COC1=CC=C=N1.Cl: 83.1 ± 0.6, 82.5 ± 2.1
CC1=NC1CCl → C=C1N=C1C.Cl: 75.8 ± 0.5, 24.8 ± 0.4